Calculated relative energies of isomers, kJ/mol (gas phase, electronic energies; best shapes found; from a machine-learned potential, ±2 kJ/mol)

COC1=CC(C)=CC1[SiH2]C  0
CO[C@@]12C=C(C)[C@@H](C[SiH2]1)C2  31
COC1([SiH2]C)C=CC(C)=C1  43
CO[C@@]12CC=C(C)[C@@H]1[Si@H]2C  88
CO[C@@]12CC(C)=C[C@@H]1[Si@H]2C  90
CO[C@@]12CC(C)=C[C@@H]1[Si@@H]2C  90

CC(=O)C1=CCC(C)(C)O1  0
C=C(C)CC(C)C(=O)C=O  55
CC1CC(C)(C)OC1=C=O  87
CC(=C=C=O)CC(C)(C)O  127
CC(C)=CC(C)C(O)=C=O  131
C=C(C)CC(C)C(O)=C=O  141
C=CCC(C)(C)OC#CO  297

C1CNNCOC1  0
C/N=N/CCCO  10
C=NNCCCO  15

N=C1C=C(CCl)C=C1F  0
Fc1[c-][nH+]cc(CCl)c1  43
FC1=CC(CCl)=C2NC12  243
FC1=C2NC2C(CCl)=C1  247
FC1=CC2(CCl)C=[NH+][C-]12  318
FC12C=C(CCl)C3[C-]1[NH+]32  339

C[C@@H]1OC(=O)[C@H](C)S1  0
C[C@@H]1OC(=O)[C@@H](C)S1  2
CC1SCCOC1=O  24
C=CSC(C)C(=O)O  45
C=CSC(C)=C(O)O  125
C/C=C(/O)OCC=S  197

CC1(C)CC(S)CN1  0
CC(C)=NCC(C)S  27
C=C(C)CC(S)CN  56
CC(C)(C)NCC=S  68
C=CCNC(C)(C)S  71

OC[Si@H](Cl)[C@@H](O)CF  0
O[C@@H](CF)[C@@H](O)[SiH2]Cl  2
O[C@@H](Cl)[SiH2][C@@H](O)CF  132

CO[C@]1([C@@H](O)Br)CCS1  0
CO[C@@]1([C@@H](O)Br)S[C@H]1C  1
C=C[C@](S)(OC)[C@@H](O)Br  33

CCC(N)BS  0
CCC(=[NH2+])[BH2-]S  23
CCC1([NH3+])[BH2-]S1  100
CCC(=N)[BH2-][SH2+]  117
C/C=C(\N)[BH2-][SH2+]  129

C=C1CC[C@@](C)(N)[C@@H]1[SiH3]  0
CC(=N)CC/C(C)=C\[SiH3]  31
C=C(CC)C([SiH3])C(C)=N  32
C[C@]12CC[C@](N)(C1)[C@@H]2[SiH3]  32
C[C@@]12CC[C@@](C)(N)[C@@H]1[SiH2]2  33
C=C(C[SiH3])CCC(C)=N  39
C[C@@]1(N)[C@H]2C[C@@]2(C)[C@H]1[SiH3]  110